Loss of isocyanic acid, calculated (electronic energies, gas phase; closed-shell steps only; from a machine-learned potential, ±0.7 kcal/mol)

barrier in kcal/mol
- CC(=O)[S+]=C=NCC(N)=O → C=N/C=[S+]/C(C)=O.N=C=O: 45.5
- C=C=C(OC#N)C(C)N → C=C=C=C(C)N.N=C=O: 41.3
- CC(=O)[S+]=C=NCC(N)=O → CN=C=[S+]C(C)=O.N=C=O: 52.5
- CNC(C)(CF)CC(=N)O → CNC(C)(C)CF.N=C=O: 88.1
- CC(C)(C)CNC(=O)O → CC(C)(C)CO.N=C=O: 105.7
- NC(=O)/C(Br)=C1/CCO1 → Br/C=C1\CCO1.N=C=O: 71.0